Loss of methanol, calculated (gas phase, no zero-point energy; products apart, ions in contact; closed-shell steps only)

(barrier, reaction energy; kJ/mol)
C=NCC(C)CN(P)OC → C=NCC(C)CN=P.CO: 193 ± 3, -62 ± 3
COC(=S)C[C@@H](CO)[C@H](C)Br → CO.C[C@H](Br)[C@@H]1COC(=S)C1: 217 ± 3, 39 ± 3
C=C1NC1(COCC)OC → C=C1N=C1COCC.CO: 238 ± 3, 97 ± 3
C=NC(Cl)C(=N)OC → C=NC(Cl)C#N.CO: 291 ± 2, 80 ± 2
C=C=CC(C)(Cl)OC → C=C=C=C(C)Cl.CO: 302 ± 2, 115 ± 2
C#COC1(OC)CCN1 → C#COC1=CCN1.CO: 303 ± 3, 144 ± 3
COC(=O)C1CC12C=C[C+](F)C=C2 → CO.O=C=C1CC12C=C[C+](F)C=C2: 307 ± 4, 210 ± 4
C=C=CC(C)(Cl)OC → C=C=CC(=C)Cl.CO: 308 ± 2, 81 ± 2
C=C(C)CCCOC → C=CCC(=C)C.CO: 309 ± 1, 71 ± 1
CO[C@@H](C)O[C@@H](C)F → C=COC(C)F.CO: 324 ± 2, 101 ± 2
CO[C@@](F)(CO)[C@H](C)O → CC(O)/C(F)=C\O.CO: 334 ± 3, 116 ± 3
CCC(S)(Cl)CO → CCC(=S)Cl.CO: 342 ± 2, 96 ± 2